Loss of hydrogen sulfide, calculated (gas phase, no zero-point energy; products apart; closed-shell steps only)

reaction energy, barrier in kcal/mol
- CC(=C=O)OC(C)CC(S)S → CC(=C=O)OC(C)CC=S.S: 17.1 ± 0.8, 44.8 ± 0.8
- C[C@@H](N)[C@](O)(S)CO → CC(N)C(=O)CO.S: 10.3 ± 0.6, 46.4 ± 0.6
- C=C1C(=O)CC1(O)S → C=C1C(=O)CC1=O.S: 9.2 ± 0.6, 47.8 ± 0.6
- NC(S)=C=C=S → N=C=C=C=S.S: 19.0 ± 0.4, 54.2 ± 0.4
- C[C@@]1(S)SCCO[C@H]1Br → C=C1SCCOC1Br.S: 24.0 ± 0.6, 59.1 ± 2.1
- C[C@@]1(S)SCCO[C@H]1Br → CC1=C(Br)OCCS1.S: 19.9 ± 0.6, 63.2 ± 2.1
- C[C@@]1(O)OC[C@@H](S)O1 → CC1(O)OC=CO1.S: 20.1 ± 0.6, 65.8 ± 0.6
- C[C@@]1(S)CC[C@@]1(C)C=O → C=C1CCC1(C)C=O.S: 22.4 ± 0.6, 67.9 ± 0.7
- CC(C)(F)C(S)CS → CC(C)(F)/C=C/S.S: 20.3 ± 0.6, 72.7 ± 0.6
- S[C@@H]1O[C@@H](Cl)[C@H]2C[C@H]21 → Cl[C@@H]1OC=C2C[C@@H]21.S: 56.8 ± 0.6, 73.3 ± 2.1
- CC(C)(F)C(S)CS → C=C(S)C(C)(C)F.S: 20.0 ± 0.6, 75.1 ± 0.6
- C=C(S)[C@@]1(Br)C[C@H]1C → C#C[C@@]1(Br)C[C@H]1C.S: 36.3 ± 0.6, 83.5 ± 0.6